Computed reactions and their energies (gas phase, no zero-point energy; ±0.2 kcal/mol)

CO/C=C/C=O

| product | reaction energy (kcal/mol) |
|---|---|
| COC1C=CO1 | 28.0 |
| COCC=C=O | 8.8 |
| O/C=C\C1CO1 | 14.1 |
| CC(C=O)C=O | -10.8 |